Calculated barriers (electronic energies, gas phase; relative to separate molecules; closed-shell steps only; machine-learned potential)

From C=C(N)C(C)(O)C(C)C
  CC(C)[C@]1(C)O[C@@]1(C)N   barrier 2.02 ± 0.03 eV
  CC(C)[C@]1(C)O[C@]1(C)N   barrier 2.17 ± 0.03 eV
  CC(=N)C(C)(O)C(C)C   barrier 2.68 ± 0.03 eV  ([1,3] hydrogen shift)
  [CH-]=C([NH3+])C(C)(O)C(C)C   barrier 3.15 ± 0.03 eV  ([1,3] hydrogen shift)
  C=C(N)C(C)=O.CCC   barrier 3.59 ± 0.03 eV
  C.C=C(N)C(=O)C(C)C   barrier 3.79 ± 0.03 eV  (loss of methane)
  C=C(N)C(C)(C)C(C)O   barrier 5.38 ± 0.03 eV

---

From C/N=C1\CC(=S)CON1
  C=C([S-])C/C(=N\C)[NH+]=O   barrier 1.59 ± 0.09 eV  (ring opening)
  CNC1=NOCC(=S)C1   barrier 1.91 ± 0.03 eV  ([1,3] hydrogen shift)
  CNC(=N)CC(=S)C=O   barrier 2.22 ± 0.03 eV
  CN1OCC(=S)CC1=N   barrier 2.29 ± 0.09 eV  ([1,3] shift of a group)
  C/N=C1\C=C(S)CON1   barrier 2.36 ± 0.03 eV  ([1,3] hydrogen shift)
  C=C(S)CON=C=NC   barrier 2.52 ± 0.03 eV
  C/N=C1\CC2(S)CON12   barrier 3.75 ± 0.03 eV

---

From C[C@H]1SC[C@@]12O[C@@]2(C)S
  CC(=S)[C@@]1(O)CS[C@@H]1C   barrier 1.53 ± 0.03 eV
  C[C@H]1SC[C@](C)(S)C1=O   barrier 1.86 ± 0.03 eV
  CC(=O)[C@]1(S)CS[C@@H]1C   barrier 2.10 ± 0.03 eV
  C[C@H]1SC=C1[C@@](C)(O)S   barrier 2.87 ± 0.03 eV
  C=C1O[C@@]12CS[C@@H]2C.S   barrier 3.05 ± 0.03 eV  (loss of hydrogen sulfide)

---

From CC[C@]12CNC[C@H]1C2
  C=C1CNCC1CC   barrier 3.15 ± 0.09 eV
  C/C=C1/CNCC1C   barrier 3.45 ± 0.09 eV
  CCC1=CNCC1C   barrier 3.47 ± 0.02 eV
  CCC12CCCN1C2   barrier 4.27 ± 0.03 eV
  C=NC[C@H]1C[C@@H]1CC   barrier 4.70 ± 0.03 eV
  C=NCC1(CC)CC1   barrier 4.78 ± 0.02 eV

---

From C=C(C)C(F)(CO)C(C)=O
  C=C(C)/C(F)=C(/C)O.C=O   barrier 1.90 ± 0.03 eV  (loss of formaldehyde)
  C=O.CC(=O)C(F)=C(C)C   barrier 1.98 ± 0.03 eV  (loss of formaldehyde)
  C=C1C[C@](C)(O)[C@@]1(F)CO   barrier 2.76 ± 0.03 eV
  CC(=O)C1(F)COC1(C)C   barrier 2.97 ± 0.03 eV
  C=C=O.CC(C)=C(F)CO   barrier 3.04 ± 0.09 eV  (loss of ketene)
  C=C(C)C(F)(CO)C(=C)O   barrier 3.14 ± 0.03 eV  ([1,3] hydrogen shift)
  C/C(O)=C(/F)CO.C=C=C   barrier 3.37 ± 0.03 eV
  C=C(C)C(F)C(C)=O.C=O   barrier 4.34 ± 0.03 eV  (loss of formaldehyde)

---

From CN=C=C(C)O.CSN1[S+]2OC12[O-]
  C/N=C1\[C@]2(OSN2SC)O[C@@]1(C)O   barrier 1.61 ± 0.04 eV
  CN=C=C(C)OC1(O)OSN1SC   barrier 1.62 ± 0.04 eV